Loss of hydrogen bromide, calculated reaction energy (electronic energies, gas phase; products apart; closed-shell steps only; ±0.5 kcal/mol)

reaction energy in kcal/mol
- CC[C@@H]1CN[C@]1(Cl)Br → Br.CCC1CN=C1Cl: 14.9
- C/C([BH2-]Br)=[O+]\CCF → BC(=C)OCCF.Br: 24.9
- NC(=O)Br → Br.N=C=O: 13.6
- OC/C=C\CBr → Br.C=C/C=C/O: 11.5
- C/C=C\CBr → Br.C=CC=C: 18.4
- N[C@@H]1[SiH2]CC[C@H]1Br → Br.NC1=CCC[SiH2]1: 14.5
- NC/C=C/CBr → Br.C=C/C=C\N: 12.1
- CC(C)/C=C/CBr → Br.C=CC=C(C)C: 15.9
- NC/C=C/CBr → Br.C=C/C=C/N: 11.7
- OCC/C=C/CBr → Br.C=C/C=C\CO: 20.2
- C#CC/C=C/CBr → Br.C#C/C=C\C=C: 14.2
- C/C=C\CBr → Br.CC1=CC1: 49.8